Hydrogen shift: 12 computed examples (electronic energies, gas phase; closed-shell steps only; ±2 kJ/mol)

(reaction energy; kJ/mol)
CCC1=NOCC1 | CCC1=CC[OH+][N-]1 | 247
CC1=N[C@@H](C)C[C@@H](N)NC1=S | CC1=NC(C)=C([S-])[NH2+]C(N)C1 | 102
CC(C)(C)C1=NOCC1 | CC(C)(C)C1=CC[OH+][N-]1 | 248
CC[C@@H]1CCN[C@@H]1F | CC[C@@H]1[CH-]C[NH2+][C@@H]1F | 329
C#CCC1=NOCC1 | C#CCC1=CC[OH+][N-]1 | 245
C=CC1=NOCC1 | C=CC1=CC[OH+][N-]1 | 255
CC(=O)NC1=NOCC1 | CC(=O)NC1=CC[OH+][N-]1 | 241
CN(C)C1=NOCC1 | CN(C)C1=CC[OH+][N-]1 | 254
FC(F)(F)C1=NOCC1 | FC(F)(F)C1=CC[OH+][N-]1 | 243
Fc1ccc(C2=NOCC2)cc1 | Fc1ccc(C2=CC[OH+][N-]2)cc1 | 248
CSC1=CCNN1C | CSC1=[N+](C)[N-]CC1 | 29
CC1=NNCON1 | CC1=N[NH2+]CO[N-]1 | 79